Computed reactions, easiest found (gas phase, electronic energies; relative to separate molecules; products apart, ions in contact)

{"reactant": "OCC/C=C/C=[OH+]", "reactions_kcal_mol": [{"product": "OCCC1C=C[OH+]1", "barrier": 40, "reaction_energy": 33, "error": 1, "type": "ring closure (ring of 4)"}, {"product": "C/C=C/C=[OH+].C=O", "barrier": 44, "reaction_energy": 10, "error": 1, "type": "loss of formaldehyde"}, {"product": "O/C=C/CC1C[OH+]1", "barrier": 44, "reaction_energy": 28, "error": 1}]}
{"reactant": "CC1=CN=C(C=N)C1", "reactions_kcal_mol": [{"product": "CC1C=NC(C=N)=C1", "barrier": 31, "reaction_energy": 4, "error": 1, "type": "[1,5] hydrogen shift"}, {"product": "CC1=CC(C=N)N=C1", "barrier": 32, "reaction_energy": 5, "error": 1, "type": "[1,5] hydrogen shift"}, {"product": "CC1C=NC(=C=N)C1", "barrier": 86, "reaction_energy": 17, "error": 1, "type": "[1,5] hydrogen shift"}]}
{"reactant": "CC1=C=NCN1.O=C=C(Br)OP", "reactions_kcal_mol": [{"product": "CC1=NC[N+]#C1.[O-]/C=C(\\Br)OP", "barrier": 24, "reaction_energy": -17, "error": 2, "type": "hydrogen transfer between molecules"}]}
{"reactant": "CPC1CO1", "reactions_kcal_mol": [{"product": "C/P=C/CO", "barrier": 49, "reaction_energy": -13, "error": 1}, {"product": "CPCC=O", "barrier": 53, "reaction_energy": -26, "error": 2}, {"product": "C/P=C\\CO", "barrier": 54, "reaction_energy": -12, "error": 1}, {"product": "CC1COP1", "barrier": 78, "reaction_energy": -21, "error": 1}]}
{"reactant": "CC(O)(Cl)CS.CCCN(O)S", "reactions_kcal_mol": [{"product": "CC(=O)CS.CCC[NH+](O)S.[Cl-]", "barrier": 13, "reaction_energy": -7, "error": 1, "type": "loss of chloride"}]}
{"reactant": "CCNSCO.OC1(Br)C=CO1", "reactions_kcal_mol": [{"product": "CCN(SCO)[C@@H]1C[C@](O)(Br)O1", "barrier": 33, "reaction_energy": -37, "error": 1, "type": "addition"}, {"product": "CCN[S+](/C=C\\C(=O)O)CO.[Br-]", "barrier": 52, "reaction_energy": -31, "error": 1}]}
{"reactant": "C/C=C(\\C)COC(C)F", "reactions_kcal_mol": [{"product": "C=C(C)CC.CC(=O)F", "barrier": 45, "reaction_energy": -5, "error": 1}, {"product": "C=CC(=C)C.CC(O)F", "barrier": 80, "reaction_energy": 13, "error": 1}, {"product": "C/C=C(\\C)CO.C=CF", "barrier": 81, "reaction_energy": 29, "error": 1}]}
{"reactant": "C=CCC(C)=O.[CH2-][S+](C)C", "reactions_kcal_mol": [{"product": "C=CCC(=C)[O-].C[S+](C)C", "barrier": 17, "reaction_energy": -3, "error": 1, "type": "hydrogen transfer between molecules"}]}